Lowest calculated barriers found (electronic energies, gas phase; reactants and products apart; closed-shell steps only; from a machine-learned potential)

# CCC(C)(C)N(C)C(C)=O
→ CC(=O)N(C)CC(C)(C)C: barrier 91.8 ± 0.7 kcal/mol, energy change -5.5 ± 0.7 kcal/mol
→ C=C(C)N(C)C(C)=O.CC: barrier 110.2 ± 0.7 kcal/mol, energy change 17.9 ± 0.7 kcal/mol  (loss of ethane)

---

# C=C(C)CC(OC(F)(F)F)C(=O)O
→ CC1(C)CC(OC(F)(F)F)C(=O)O1: barrier 53.1 ± 0.9 kcal/mol, energy change -10.7 ± 0.9 kcal/mol
→ C=C1CC(OC(F)(F)F)C(O)(O)C1: barrier 55.5 ± 0.9 kcal/mol, energy change 5.1 ± 0.9 kcal/mol
→ C=C(C)CO/C(O)=C/OC(F)(F)F: barrier 58.7 ± 0.9 kcal/mol, energy change 37.0 ± 0.9 kcal/mol  ([3,3] sigmatropic shift)
→ C[C@@H]1COC(=O)[C@@H](OC(F)(F)F)C1: barrier 66.2 ± 0.9 kcal/mol, energy change -2.8 ± 0.9 kcal/mol
→ CC1(C)CC(OC(F)(F)F)=C(O)O1: barrier 69.3 ± 0.9 kcal/mol, energy change 13.4 ± 0.9 kcal/mol
→ CC1=CC(OC(F)(F)F)C(O)(O)C1: barrier 71.5 ± 0.9 kcal/mol, energy change 1.9 ± 0.9 kcal/mol
→ C=C(OC(F)(F)F)C(=O)O.C=CC: barrier 73.4 ± 0.9 kcal/mol, energy change 27.2 ± 0.9 kcal/mol  (loss of propene)
→ C=C(C)CCOC(F)(F)F.O=C=O: barrier 78.5 ± 0.9 kcal/mol, energy change -8.0 ± 0.9 kcal/mol  (loss of carbon dioxide)
→ C=C(C)CC(=C=O)OC(F)(F)F.O: barrier 83.3 ± 0.9 kcal/mol, energy change 45.3 ± 0.9 kcal/mol  (loss of water)

---

# C=C(Cl)CCl.O=C(CO)NS
→ OCC(O)(C/C(Cl)=C/Cl)NS: barrier 45.1 ± 0.8 kcal/mol, energy change 1.2 ± 0.8 kcal/mol  (addition)
→ O/C=C(\NS)OCC(Cl)CCl: barrier 49.9 ± 0.8 kcal/mol, energy change 10.6 ± 0.8 kcal/mol  (addition)
→ OC/C(=N/S)OCC(Cl)CCl: barrier 52.2 ± 0.8 kcal/mol, energy change -2.9 ± 0.8 kcal/mol  (addition)
→ OCC(NS)OC/C(Cl)=C/Cl: barrier 61.6 ± 0.8 kcal/mol, energy change 11.4 ± 0.8 kcal/mol  (addition)

---

# C=CC(=N)C(C)(C=O)N(C)S
→ C=CC(=[NH2+])C(C)(C=O)N(C)[S-]: barrier 20.0 ± 0.8 kcal/mol, energy change 12.1 ± 2.1 kcal/mol  ([1,5] hydrogen shift)
→ C=CC(=N)/C(C)=[N+](/C)[S-].C=O: barrier 49.4 ± 0.8 kcal/mol, energy change 24.8 ± 0.8 kcal/mol  (loss of formaldehyde)
→ C=CC#N.CC(C=O)N(C)S: barrier 96.4 ± 0.9 kcal/mol, energy change 6.4 ± 0.8 kcal/mol

---

# C=C[C@@H](F)[C@@H](C)CCCO
→ C/C=C/CCO.C/C=C/F: barrier 60.2 ± 0.8 kcal/mol, energy change 21.7 ± 0.7 kcal/mol
→ C/C=C\F.C=CCCCO: barrier 60.3 ± 0.7 kcal/mol, energy change 24.0 ± 0.7 kcal/mol
→ C/C=C/F.C=CCCCO: barrier 62.0 ± 0.7 kcal/mol, energy change 24.7 ± 0.7 kcal/mol
→ C/C=C\CCO.C/C=C\F: barrier 62.4 ± 0.7 kcal/mol, energy change 22.0 ± 0.7 kcal/mol
→ C=CC[C@H](C)[C@H](F)C=C.O: barrier 70.6 ± 0.7 kcal/mol, energy change 10.9 ± 0.7 kcal/mol  (loss of water)
→ C=C=CC(C)CCCO.F: barrier 72.7 ± 0.7 kcal/mol, energy change 24.3 ± 0.7 kcal/mol  (loss of hydrogen fluoride)
→ C=C[C@@H](F)[C@@H](C)CC.C=O: barrier 94.1 ± 0.7 kcal/mol, energy change 18.2 ± 0.7 kcal/mol  (loss of formaldehyde)

---

# C#CC(=C)CCC(=O)N=C
→ C#CC(=C)COC(=C)N=C: barrier 55.6 ± 0.7 kcal/mol, energy change 28.0 ± 0.7 kcal/mol  ([3,3] sigmatropic shift)
→ C=NC12CCC(=C=CO1)C2: barrier 58.0 ± 0.7 kcal/mol, energy change 29.8 ± 0.7 kcal/mol
→ C=NC12C=C=C(CC1)CO2: barrier 61.3 ± 0.7 kcal/mol, energy change 37.3 ± 0.7 kcal/mol
→ C#CC(=C)CC1O/C1=N/C: barrier 70.8 ± 0.7 kcal/mol, energy change 31.5 ± 0.7 kcal/mol
→ C=C1CCC2=NCC1=CO2: barrier 74.5 ± 0.8 kcal/mol, energy change 43.9 ± 0.7 kcal/mol
→ C#CC(=C)CCC=O.C#N: barrier 77.8 ± 0.7 kcal/mol, energy change 13.4 ± 0.7 kcal/mol  (loss of hydrogen cyanide)